Isomers, calculated energies in kJ/mol (gas phase, no zero-point energy; best shapes found)

C/C=C1/C=CC=[O+]1 < C/C=C1\C=CC=[O+]1 < C1=CC2(CC2)[O+]=C1 < C1=[O+]C2=CC1CC2
0, 3 ± 1, 51 ± 1, 371 ± 1

C=C=CCN=C=O < C#CC1CNC1=O < C#CC(=C=O)CN < C#CC1CN=C1O < C#CC1CN1C=O
0, 41 ± 2, 95 ± 2, 107 ± 2, 129 ± 2

C/N=C(\N)C/C(Cl)=N/N < CN/C(CC(=N)Cl)=N/N < CN1/C(=N/N)CC1(N)Cl < C=C(NN)N(C)C(=N)Cl
0, 23 ± 3, 62 ± 3, 85 ± 3

Nc1ccc(CC(Cl)N=C=O)cc1 < Nc1ccc([C@@H]2C(=O)N[C@@H]2Cl)cc1 < Nc1ccc(C(=C=O)C(N)Cl)cc1 < Nc1ccc([C@@H]2C(O)=N[C@@H]2Cl)cc1 < Nc1ccc(C2=C(O)NC2Cl)cc1 < N=C1C=CC([C@@H]2C(=O)N[C@@H]2Cl)=CC1
0, 28 ± 4, 80 ± 4, 94 ± 4, 138 ± 4, 142 ± 4

C=C(N=N)C(C)S < CN/N=C1\SC1C < CC(S)C1=NNC1 < C[C@@H]1S[C@@]12CNN2
0, 6 ± 2, 12 ± 2, 38 ± 2

C=C(F)C(Cl)(CO)PF < C=C(F)C(F)(CO)PCl < OCC1(PCl)CC1(F)F
0, 26 ± 3, 42 ± 3